Computed activation energies (gas phase, electronic energies; relative to separate molecules; closed-shell steps only; machine-learned potential)

# C=C[C@@](C)(CN)O[C@H](C)O

| product | barrier (kcal/mol) |
|---|---|
| C/C=C(\C)CN.CC(=O)O | 43.2 ± 0.7 |
| C=CC(C)(O)CN.CC=O | 46.7 ± 0.7 |
| C/C=C(\C)OC(C)O.C=N | 55.6 ± 0.7 |
| C[C@@H]1O[C@H](C)[C@@](C)(CN)O1 | 60.5 ± 0.7 |
| C=CC(=C)CN.CC(O)O | 65.3 ± 0.7 |
| C.C=CC(C)(CN)OC=O | 91.7 ± 0.7 |

# C/C=C1\[C@@H](C)C[C@]1(C)CO

| product | barrier (kcal/mol) |
|---|---|
| C=O.CCC1=C(C)CC1C | 46.4 ± 0.4 |
| C/C=C1/[C@H](C)C[C@@H]1C.C=O | 91.3 ± 0.4 |

# CSCSC.NCOC(=O)F

| product | barrier (kcal/mol) |
|---|---|
| CS[CH-][S+](C)OC(F)OCN | 63.6 ± 0.8 |
| CSC(SC)C(O)(F)OCN | 77.1 ± 0.8 |
| CSC(SC)C(=O)F.NCO | 79.8 ± 0.8 |
| CSCSCC(O)(F)OCN | 84.7 ± 0.8 |
| CSCSCC(=O)F.NCO | 84.9 ± 0.8 |

# CNC[C@@](C)([SiH2]C=O)[C@@H](C)F

| product | barrier (kcal/mol) |
|---|---|
| C[C@@H](F)[C@@]1(C)CN(C)[C@@H](O)[SiH2]1 | 27.8 ± 0.8 |
| CNC[C@](C)([C@@H](C)F)[Si@H]1CO1 | 49.9 ± 0.8 |
| CNC[C@@](C)(/[SiH]=C\O)[C@@H](C)F | 63.2 ± 0.8 |
| CNC[C@@]1(C)[SiH2][C@H](O)C[C@H]1F | 81.7 ± 0.8 |